Lowest calculated barriers found (gas phase, no zero-point energy; reactants and products apart; machine-learned potential)

Start: C=P.CC(=O)NC(C)(C)C
→ C=C(NC(C)(C)C)OPC: ΔE -6.8 ± 0.7 kcal/mol   barrier 28.7 ± 0.7 kcal/mol
→ CC(C)(C)NC1(C)CPO1: ΔE -9.7 ± 0.7 kcal/mol   barrier 29.9 ± 0.7 kcal/mol
→ CC(=O)CPNC(C)(C)C: ΔE -19.5 ± 0.7 kcal/mol   barrier 34.6 ± 0.7 kcal/mol
→ CPO/C(C)=N\C(C)(C)C: ΔE -15.6 ± 0.7 kcal/mol   barrier 37.6 ± 0.7 kcal/mol
→ C=POC(C)NC(C)(C)C: ΔE -9.3 ± 0.7 kcal/mol   barrier 38.4 ± 0.7 kcal/mol
→ CPN(C(C)=O)C(C)(C)C: ΔE -24.1 ± 0.7 kcal/mol   barrier 38.6 ± 0.7 kcal/mol

Start: C#CC1CC=N1.COCC(O)S
→ C#C[C@H]1C[C@H](O[C@H](S)COC)N1: ΔE -18.3 ± 0.8 kcal/mol   barrier 35.1 ± 0.8 kcal/mol
→ COC[C@H](O)S/C=C/[C@@H]1CC=N1: ΔE -36.1 ± 0.8 kcal/mol   barrier 56.4 ± 0.8 kcal/mol

Start: C#CCCC(=O)OBC
→ CB1C=CCCC(=O)O1: ΔE -41.5 ± 0.6 kcal/mol   barrier 40.8 ± 0.6 kcal/mol
→ CC1=CBOC(=O)CC1: ΔE -33.5 ± 0.6 kcal/mol   barrier 56.5 ± 0.7 kcal/mol
→ C=C=COC(=C)OBC: ΔE +34.2 ± 0.6 kcal/mol   barrier 59.9 ± 0.6 kcal/mol
→ C#CCC=C=O.CBO: ΔE +32.0 ± 0.6 kcal/mol   barrier 71.7 ± 0.6 kcal/mol
→ C#CC/C=C(\O)OBC: ΔE +20.5 ± 0.6 kcal/mol   barrier 79.4 ± 0.7 kcal/mol
→ CBOC1(O)C=C=CC1: ΔE +51.7 ± 0.6 kcal/mol   barrier 87.6 ± 0.6 kcal/mol
→ CBOC1CC=C=CO1: ΔE +38.5 ± 0.6 kcal/mol   barrier 88.8 ± 0.6 kcal/mol
→ CBOC1=CCC=CO1: ΔE -5.4 ± 0.6 kcal/mol   barrier 97.5 ± 0.7 kcal/mol

Start: C=CPC(=O)Cl.N=C(N)OCO
→ CC(NC(=N)OCO)PC(=O)Cl: ΔE -14.7 ± 0.8 kcal/mol   barrier 41.1 ± 0.8 kcal/mol
→ C=CP.N=C(NC(=O)Cl)OCO: ΔE +1.1 ± 0.8 kcal/mol   barrier 50.2 ± 0.9 kcal/mol
→ C=CP.N/C(=N/C(=O)Cl)OCO: ΔE +2.2 ± 0.8 kcal/mol   barrier 50.5 ± 0.8 kcal/mol
→ C=C/P(=[NH+]/C(N)OCO)=C(/[O-])Cl: ΔE -11.0 ± 0.8 kcal/mol   barrier 59.7 ± 0.8 kcal/mol

Start: CC(N)=O.CN=[N+]=[N-]
→ CN1N=NOC1(C)N: ΔE +14.4 ± 0.6 kcal/mol   barrier 34.0 ± 0.6 kcal/mol
→ CN[N+](=[N-])NC(C)=O: ΔE +33.7 ± 0.6 kcal/mol   barrier 51.9 ± 0.6 kcal/mol

Start: CC(N)=O.OO
→ CC(=O)OO.N: ΔE -4.6 ± 0.4 kcal/mol   barrier 34.7 ± 0.4 kcal/mol
→ CC(=O)[NH2+][O-].O: ΔE +6.3 ± 0.4 kcal/mol   barrier 46.6 ± 0.4 kcal/mol
→ C.NC(=O)OO: ΔE -9.8 ± 0.4 kcal/mol   barrier 75.7 ± 0.4 kcal/mol